Reactions found by calculation (gas phase, electronic energies; closed-shell steps only; machine-learned potential)

OC1=N[CH2:1][NH:2][O:3]1>>OC(/N=[CH:1]\[NH2:2])=[O:3]
broken C1-H4, N2-O3; formed N2-H4
ΔE -57.8 ± 0.4 kcal/mol   Ea = 41.9 ± 2.1 kcal/mol

C1NOC([OH:1])=[N:2]1>>C1NOC(=[O:1])[NH:2]1
broken O1-H3; formed N2-H3
ΔE -14.2 ± 0.4 kcal/mol   Ea = 43.8 ± 0.5 kcal/mol

C1N=[C:2]([OH:1])[O:3]N1>>C(N=[C:2]=[O:1])N[OH:3]
broken O1-H4, C2-O3; formed O3-H4
ΔE -3.5 ± 0.4 kcal/mol   Ea = 55.5 ± 0.4 kcal/mol